Loss of hydrogen: 6 computed examples (gas phase, electronic energies; products apart, ions in contact; closed-shell steps only)

(barrier, reaction energy; kJ/mol)
C[C@@]([SiH3])(Cl)O[C@H](N)O>>C[C@@]1(Cl)O[C@H](N)O[SiH2]1.[H][H]  180 ± 2  -28 ± 2
COC[SH+]C>>C=[O+]CSC.[H][H]  201 ± 2  152 ± 1
C/C(O)=C1\C=CSC1>>CC(=O)c1ccsc1.[H][H]  211 ± 2  26 ± 2
OCOO>>O=COO.[H][H]  356 ± 1  55 ± 1
NCCNC=S>>S=C1NCCN1.[H][H]  358 ± 2  47 ± 2
C=C(CS)C(C)C>>C=C(C=S)C(C)C.[H][H]  360 ± 2  126 ± 2